Computed reactions, easiest found (gas phase, electronic energies; relative to separate molecules)

Reactions of CC1OC1=C=S.OCC1CP1

| product | barrier (kcal/mol) | reaction energy (kcal/mol) | kind |
|---|---|---|---|
| C[C@H]1O[C@]12C[C@@H](CO)PC2=S | 45 ± 2 | -62 ± 1 |  |